Reactions found by calculation (gas phase, no zero-point energy; products apart; closed-shell steps only; ±0.3 kcal/mol)

C[C@H:2](C=[CH2:1])[C@@H:3](C)[CH2:4]C>>C/[CH:2]=C/[CH3:1].C/[CH:3]=[CH:4]/C
broken C2–C3, C4–H5; formed C1–H5
barrier 57.7 kcal/mol; ΔE = +19.2 kcal/mol

C[C@@H](C[CH3:3])[C@H](C)[CH:2]=[CH2:1]>>C[C@H]1C[CH2:3][CH2:1][CH2:2][C@H]1C
broken C3–H4; formed C1–C3, C2–H4
barrier 104.4 kcal/mol; ΔE = -21.2 kcal/mol